Isomers by computed energy, kJ/mol (electronic energies, gas phase; best shapes found; ±2 kJ/mol)

CSC1(S)CCOC1 < CCOCC(=S)SC < COCCC(=S)SC < C=CC(S)(CO)SC
0, 15, 19, 35

---

CC1=NNC(=O)C(C)(O)C1 < CC1(C)CC(=O)C(=O)NN1 < C[C@@]12C[C@@](O)(C1)C(=O)NN2 < C[C@@]12C[C@@](O)(C1)C(O)=NN2 < C=C1CC(O)(C(=O)NN)C1 < CC1=CC(O)(C(=O)NN)C1 < C[C@@]12C[C@@](O)(C1)[C@]1(O)NN21 < CC1(NN[C]O)CC(=O)C1
0, 55, 86, 131, 145, 147, 258, 280

---

CNCC(N)C=O < CN(C)C(O)C=N < CN1C[C@H](N)[C@@H]1O < C[NH+]1C[C-](N)C1O
0, 21, 39, 284

---

CC1N=CCN1 < C/C=N/CC=N < [C-]#[N+]C(C)NC < C=C/N=C\CN < C=NC(C)N=C
0, 46, 71, 83, 85